Easiest reactions found, calculated (electronic energies, gas phase; relative to the pair in contact; products in contact)

Reactant: CC(=O)CN=[N+]=[N-].[N-]=[N+]=[N-]
Product: CC(=O)/C=N\N=[N-].[N-]=[N+]=N
Barrier: 87 ± 3 kJ/mol
Reaction energy: 78 ± 3 kJ/mol

Reactant: CC(=O)CN=[N+]=[N-].[N-]=[N+]=[N-]
Product: C/N=N\N=C(\[O-])CN=[N+]=[N-]
Barrier: 276 ± 3 kJ/mol
Reaction energy: 16 ± 3 kJ/mol

Reactant: CC(=O)CN=[N+]=[N-].[N-]=[N+]=[N-]
Product: CN=[N+]=NC/C([O-])=N\N=[N-]
Barrier: 319 ± 3 kJ/mol
Reaction energy: 175 ± 3 kJ/mol


Reactant: CCS.C[S-]
Product: CC[S-].CS
Barrier: 2 ± 1 kJ/mol
Reaction energy: 0 ± 1 kJ/mol

Reactant: CCS.C[S-]
Product: CCSC.[SH-]
Barrier: 121 ± 2 kJ/mol
Reaction energy: -5 ± 1 kJ/mol

Reactant: CCS.C[S-]
Product: C=C.CS.[SH-]
Barrier: 168 ± 1 kJ/mol
Reaction energy: 62 ± 1 kJ/mol


Reactant: CC(=O)NCS.[C-]#N
Product: C#N.CC(=O)NC[S-]
Barrier: 26 ± 2 kJ/mol
Reaction energy: -2 ± 2 kJ/mol

Reactant: CC(=O)NCS.[C-]#N
Product: CC(=O)NC[S-].[C-]#[NH+]
Barrier: 153 ± 2 kJ/mol
Reaction energy: 83 ± 2 kJ/mol


Reactant: C=[NH2+].FCCS
Product: C1C[SH+]1.C=N.F
Barrier: 80 ± 2 kJ/mol
Reaction energy: 53 ± 2 kJ/mol

Reactant: C=[NH2+].FCCS
Product: C1C[SH+]1.NCF
Barrier: 105 ± 2 kJ/mol
Reaction energy: 56 ± 2 kJ/mol